Calculated start, saddle point and product (electronic energies, gas phase; ±0.6 kcal/mol)

C#CC1CCNCC1=C → C#CC(CC=N)C(=C)C

Start (Å)
C 0.60 -1.76 2.60
C 0.66 -1.33 1.48
C 0.71 -0.81 0.11
C -0.51 -1.28 -0.72
C -1.62 -0.25 -0.63
N -1.21 0.97 -1.34
C 0.23 1.26 -1.21
C 0.80 0.71 0.06
C 1.26 1.46 1.05
H 0.55 -2.15 3.59
H 1.62 -1.21 -0.36
H -0.22 -1.39 -1.77
H -0.85 -2.25 -0.36
H -1.83 -0.06 0.44
H -2.54 -0.63 -1.08
H -1.73 1.75 -0.96
H 0.38 2.34 -1.27
H 0.75 0.81 -2.06
H 1.30 2.54 0.95
H 1.61 1.03 1.98

Saddle point (Å), 51.6 kcal/mol above the start
C 1.47 -2.07 2.23
C 1.21 -1.48 1.20
C 0.86 -0.79 -0.03
C -0.67 -1.20 -0.48
C -1.51 0.00 -0.60
N -1.01 0.94 -1.47
C 0.49 1.26 -1.26
C 0.89 0.70 0.05
C 0.07 1.16 1.12
H 1.71 -2.58 3.12
H 1.52 -1.14 -0.83
H -0.53 -1.66 -1.46
H -1.09 -1.93 0.20
H -1.02 0.65 0.77
H -2.58 -0.01 -0.42
H -1.57 1.78 -1.49
H 0.57 2.34 -1.32
H 1.03 0.81 -2.09
H -0.14 2.23 1.16
H 0.25 0.72 2.10

Product (Å), 3.2 kcal/mol from the start
C 0.27 -1.74 2.34
C 0.49 -1.29 1.25
C 0.73 -0.73 -0.09
C -0.43 -1.10 -1.05
C -1.78 -0.64 -0.62
N -2.53 0.03 -1.40
C 1.99 1.27 -0.78
C 1.00 0.77 -0.05
C 0.13 1.62 0.83
H 0.10 -2.15 3.31
H 1.62 -1.21 -0.49
H -0.22 -0.68 -2.04
H -0.45 -2.19 -1.13
H -0.92 1.53 0.56
H -2.09 -0.94 0.39
H -3.42 0.23 -0.95
H 2.19 2.33 -0.80
H 2.62 0.64 -1.39
H 0.42 2.67 0.73
H 0.23 1.32 1.87

Changing bonds at start, saddle and product (Å; atoms numbered as listed): C5–H14 1.10, 1.59, 2.62; N6–C7 1.47, 1.55, 4.72; C9–H14 3.50, 1.25, 1.09